Calculated reaction path (gas phase, no zero-point energy; ±0.6 kcal/mol)

CC(=N)N(O)[C@@]1(C)C[C@H](C)O1 → C=C(C)N(O)C(C)=N.CC=O (retro-[2+2] cycloaddition)

Start (Å)
C -1.2 0.3 2.9
C -0.7 1.2 1.8
N -0.2 2.4 2.1
N -0.9 0.8 0.4
O -0.7 2.0 -0.4
C -0.2 -0.3 -0.1
C -0.3 -1.5 0.6
C -0.4 -0.4 -1.7
C 1.1 0.1 -1.8
C 2.0 -0.8 -2.5
O 1.2 0.1 -0.3
H -1.9 -0.3 2.5
H -0.4 -0.3 3.3
H -1.5 0.9 3.7
H 0.1 2.9 1.3
H -1.6 2.3 -0.6
H -1.4 -1.8 0.8
H 0.2 -1.5 1.6
H 0.2 -2.3 0.1
H -1.2 0.3 -2.1
H -0.5 -1.4 -2.0
H 1.2 1.1 -2.1
H 1.9 -1.8 -2.1
H 3.1 -0.5 -2.3
H 1.9 -0.8 -3.5

Saddle point (Å), 50 kcal/mol above the start
C -1.4 0.5 2.9
C -0.6 1.2 1.9
N 0.1 2.2 2.2
N -0.8 0.8 0.5
O -0.8 1.9 -0.4
C -0.5 -0.3 -0.1
C -0.2 -1.5 0.8
C -0.4 -0.5 -1.5
C 1.2 -0.0 -1.6
C 1.9 -0.8 -2.8
O 1.8 -0.3 -0.4
H -2.2 -0.1 2.5
H -0.8 -0.2 3.5
H -1.8 1.2 3.6
H 0.6 2.5 1.3
H -1.7 2.4 -0.3
H -0.9 -2.3 0.4
H -0.3 -1.4 1.8
H 0.8 -1.7 0.5
H -1.0 0.2 -2.1
H -0.5 -1.5 -1.8
H 1.1 1.0 -1.9
H 1.9 -1.9 -2.6
H 2.9 -0.5 -2.9
H 1.3 -0.6 -3.7

Product (Å), 6 kcal/mol from the start
C -0.3 0.7 2.4
C -0.5 1.4 1.2
N 0.0 2.6 1.1
N -1.3 0.9 0.1
O -1.3 1.7 -1.0
C -1.2 -0.5 -0.3
C -1.2 -1.6 0.7
C -1.3 -0.8 -1.6
C 2.0 -0.1 -0.6
C 2.5 -0.6 -1.9
O 1.9 -0.8 0.4
H -1.2 0.2 2.8
H 0.5 -0.1 2.3
H 0.0 1.4 3.2
H -0.2 3.0 0.2
H -2.3 2.0 -1.0
H -1.4 -2.5 0.2
H -2.0 -1.4 1.5
H -0.3 -1.7 1.2
H -1.3 -0.1 -2.4
H -1.3 -1.9 -1.9
H 1.8 0.9 -0.5
H 2.8 -1.7 -1.9
H 3.4 -0.0 -2.2
H 1.7 -0.5 -2.6

Bond lengths, start to saddle to product (Å; atoms in order): C6–O11 1.44, 2.37, 3.26; C8–C9 1.53, 1.64, 3.54


C=C(C#N)OCNCC → C=C=C=N.CCNC=O

Start (Å)
C 1.0 -0.4 2.8
C 0.3 0.4 2.1
C -1.2 0.6 2.3
N -2.3 0.8 2.5
O 0.8 1.2 1.1
C -0.1 1.5 -0.0
N -0.5 0.3 -0.6
C 0.4 -0.3 -1.6
C -0.2 -1.6 -2.1
H 0.5 -0.9 3.6
H 2.0 -0.5 2.6
H -0.9 2.1 0.3
H 0.6 2.1 -0.7
H -1.5 0.4 -1.0
H 1.3 -0.5 -1.1
H 0.6 0.4 -2.4
H -1.2 -1.4 -2.6
H -0.4 -2.3 -1.3
H 0.4 -2.0 -2.9

Saddle point (Å), 66 kcal/mol above the start
C 0.0 -0.1 3.6
C -0.3 0.5 2.5
C -1.4 1.1 1.9
N -1.5 1.7 0.8
O 1.1 0.7 1.5
C 0.9 0.8 0.2
N 0.6 -0.3 -0.5
C -0.0 -0.1 -1.8
C -0.1 -1.4 -2.6
H -0.7 -0.3 4.3
H 1.0 -0.5 3.7
H -0.6 1.7 0.2
H 1.3 1.7 -0.3
H 0.2 -1.0 0.0
H 0.6 0.6 -2.4
H -1.0 0.3 -1.7
H -0.7 -2.1 -2.0
H 0.9 -1.9 -2.7
H -0.6 -1.3 -3.6

Product (Å), 25 kcal/mol from the start
C -0.5 0.0 3.2
C -1.2 0.7 2.4
C -1.8 1.4 1.4
N -2.5 1.9 0.6
O 2.2 0.3 1.4
C 1.7 0.4 0.2
N 0.7 -0.3 -0.2
C 0.1 -0.2 -1.6
C 0.2 -1.5 -2.3
H -0.9 -0.6 4.0
H 0.6 0.1 3.2
H -1.9 2.5 -0.1
H 2.2 1.0 -0.5
H 0.2 -0.8 0.4
H 0.7 0.6 -2.1
H -0.9 0.2 -1.6
H -0.3 -2.3 -1.8
H 1.3 -1.8 -2.4
H -0.2 -1.4 -3.3

Bond lengths, start to saddle to product (Å; atoms in order): C2–O5 1.36, 1.70, 3.58; C6–H12 1.09, 1.71, 4.23; N4–H12 2.89, 1.10, 1.02


CC=C=C(S)OC#N → CC(C#CS)N=C=O ([3,3] sigmatropic shift)

Start (Å)
C -1.1 -1.4 -1.3
C -0.1 -1.3 -0.1
C 0.1 -0.3 0.6
C 0.3 0.8 1.2
S -0.4 1.3 2.8
O 1.4 1.7 0.8
C 1.9 1.5 -0.3
N 2.4 1.3 -1.3
H -1.5 -0.4 -1.5
H -1.8 -2.1 -1.1
H -0.5 -1.7 -2.2
H 0.4 -2.3 0.2
H -0.8 2.5 2.3

Saddle point (Å), 17 kcal/mol above the start
C 1.3 1.5 0.2
C 0.1 1.0 -0.6
C -0.0 -0.3 -0.9
C -0.5 -1.5 -0.7
S -0.8 -3.1 -1.2
O -1.6 -1.3 0.9
C -1.6 -0.1 1.2
N -1.4 1.1 1.3
H 2.0 1.9 -0.5
H 1.8 0.7 0.8
H 1.0 2.3 0.8
H -0.5 1.7 -1.1
H -0.1 -3.7 -0.2

Product (Å), -27 kcal/mol from the start
C 1.1 1.4 0.4
C -0.2 0.9 -0.1
C -0.1 -0.4 -0.8
C -0.0 -1.5 -1.3
S -0.0 -2.9 -2.1
O -2.4 -0.9 2.1
C -1.8 -0.1 1.5
N -1.2 0.9 1.0
H 1.8 1.5 -0.5
H 1.5 0.7 1.1
H 1.0 2.4 0.9
H -0.6 1.6 -0.8
H 0.8 -3.6 -1.3

Changing bonds at start, saddle and product (Å; atoms numbered as listed): C4–O6 1.43, 1.95, 4.16; C2–N8 3.86, 2.38, 1.46